Lowest calculated barriers found (electronic energies, gas phase; reactants and products apart; closed-shell steps only; machine-learned potential)

**C=CC(OC/C=C/CC)c1ccco1**

| product | barrier (kJ/mol) | reaction energy (kJ/mol) |
|---|---|---|
| C/C=C(/OC/C=C/CC)c1ccco1 | 335 ± 2 | -28 ± 2 |

---

**C=CCOC(C=C)C1CC1**

| product | barrier (kJ/mol) | reaction energy (kJ/mol) |
|---|---|---|
| C=CC.C=CC(=O)C1CC1 | 190 ± 2 | -22 ± 2 |
| C1=C(C2CC2)OCCCC1 | 191 ± 2 | -98 ± 2 |
| C/C=C\C1CC1.C=CC=O | 193 ± 2 | +2 ± 2 |
| C/C=C/C1CC1.C=CC=O | 194 ± 2 | -1 ± 2 |
| C=CCOC(C=C)C(=C)C | 307 ± 9 | -32 ± 2 |

---

**COC1(NO)CCO1**

| product | barrier (kJ/mol) | reaction energy (kJ/mol) |
|---|---|---|
| C=C(NO)OC.C=O | 152 ± 2 | +78 ± 2 |
| CO/C(CCO)=N\O | 172 ± 2 | -55 ± 2 |
| CO/C(CCO)=N/O | 198 ± 2 | -74 ± 2 |
| C=C.COC(=O)NO | 215 ± 2 | -43 ± 2 |
| CO.O/N=C1\CCO1 | 237 ± 2 | +51 ± 2 |
| COC1(O)CCON1 | 261 ± 2 | -72 ± 2 |

---

**F[C@H]1O[C@]1(F)P**

| product | barrier (kJ/mol) | reaction energy (kJ/mol) |
|---|---|---|
| OC(F)C(F)=P | 215 ± 2 | -56 ± 2 |
| F/C=[O+]\[C-](F)P | 253 ± 9 | +208 ± 2 |

---

**C#C/C=C/COC([SiH3])C=C**

| product | barrier (kJ/mol) | reaction energy (kJ/mol) |
|---|---|---|
| C#C/C=C/C=O.C/C=C\[SiH3] | 181 ± 3 | -11 ± 3 |
| C#CCC=C.C=CC(=O)[SiH3] | 183 ± 3 | +25 ± 3 |
| C#C[C@H]1CCO[C@@H](C=C)[SiH2]1 | 252 ± 3 | -101 ± 3 |
| C=C=C/C=C/OC([SiH3])C=C | 352 ± 3 | -20 ± 3 |

---

**C=COCN=C.O=C1CSC1=S**

| product | barrier (kJ/mol) | reaction energy (kJ/mol) |
|---|---|---|
| C=CO/C=N\CSC1SCC1=O | 103 ± 4 | -88 ± 4 |
| C=NCOC(C)OC1=CSC1=S | 158 ± 4 | -6 ± 4 |

---

**C=CC(Br)OC/C=C/C(=O)OC**

| product | barrier (kJ/mol) | reaction energy (kJ/mol) |
|---|---|---|
| COC(=O)C1CC=C(Br)OCC1 | 203 ± 4 | -68 ± 4 |
| C=CC(Br)OCC=C=C=O.CO | 358 ± 4 | +236 ± 4 |
| C=C=CBr.COC(=O)/C=C/CO | 363 ± 4 | +138 ± 4 |

---

**NCC1(P)CC12CC2**

| product | barrier (kJ/mol) | reaction energy (kJ/mol) |
|---|---|---|
| NCC(=P)CC1CC1 | 282 ± 2 | -53 ± 2 |
| CC(P)(CN)C1=CC1 | 391 ± 9 | +49 ± 2 |

---

**C=CC(OC/C=C\C#N)N(C)C**

| product | barrier (kJ/mol) | reaction energy (kJ/mol) |
|---|---|---|
| C=CC(=O)N(C)C.C=CCC#N | 187 ± 4 | -53 ± 4 |
| C=C[C]N(C)C.N#C/C=C\CO | 193 ± 4 | +190 ± 4 |
| C=CC(O/C=C/C=C=N)N(C)C | 268 ± 4 | +99 ± 4 |

---

**CO[C@H]1CC/C(=C\O)[C@@H]1C**

| product | barrier (kJ/mol) | reaction energy (kJ/mol) |
|---|---|---|
| CO[C@H]1CC[C@@H](C=O)[C@@H]1C | 279 ± 2 | -27 ± 2 |
| CO[C@H]1CC[C@H](C=O)[C@@H]1C | 281 ± 2 | -24 ± 2 |
| CC1C=CC/C1=C\O.CO | 299 ± 2 | +72 ± 2 |
| CO[C@]12CC[C@@]1(CO)[C@@H]2C | 350 ± 9 | +131 ± 2 |
| C=O.CC1CCC/C1=C\O | 377 ± 9 | +49 ± 2 |

---

**C=N[Si@](N)(S)[C@H](N)CC**

| product | barrier (kJ/mol) | reaction energy (kJ/mol) |
|---|---|---|
| C=N[Si@]([NH3+])([S-])[C@H](N)CC | 126 ± 3 | +9 ± 3 |
| C#N.CC[C@@H](N)[Si@@H](N)S | 287 ± 3 | +107 ± 3 |
| C=N[Si](N)(S)/C=C/C.N | 311 ± 3 | +44 ± 3 |

---

**C=CCOC/C=C/C**

| product | barrier (kJ/mol) | reaction energy (kJ/mol) |
|---|---|---|
| CC1C=COCCC1 | 197 ± 1 | -92 ± 1 |
| CC1CC=COCC1 | 197 ± 2 | -94 ± 1 |
| C/C=C/CO.C=C=C | 332 ± 1 | +104 ± 1 |